Computed reactions, easiest found (gas phase, no zero-point energy; reactants and products apart; closed-shell steps only)

reaction, barrier, reaction energy (kcal/mol)
C=CC(OC(=O)CC(=O)OC)C1CC1>>COC(=O)CC(=O)OC/C=C/C1CC1  59.8 ± 0.6  1.1 ± 0.6
C#C[SiH2]N.C=C1PC1CC>>CCC1P=C1C/C=C/[SiH2]N  24.4 ± 0.7  -31.4 ± 0.7
C#C[SiH2]N.C=C1PC1CC>>C=C(CC1=PC1CC)[SiH2]N  25.1 ± 0.7  -31.4 ± 0.7
C#C[SiH2]N.C=C1PC1CC>>C=C(CC1=[PH]=C1CC)[SiH2]N  32.6 ± 0.7  -27.9 ± 0.7
C#C[SiH2]N.C=C1PC1CC>>C=C1C(CC)P1/C=C/[SiH2]N  58.3 ± 2.1  -33.7 ± 0.7
C=NC(C)(C)C#CC>>C#N.CC=C=C(C)C  42.8 ± 0.6  3.8 ± 0.6
C=NC(C)(C)C#CC>>C=C=C1N(C)C1(C)C  64.1 ± 0.6  25.0 ± 0.6
C=NC(C)(C)C#CC>>C=C(C)C#CC.C=N  68.5 ± 0.6  20.4 ± 0.6